Isomers, calculated energies in kJ/mol (gas phase, no zero-point energy; best shapes found; from a machine-learned potential, ±2 kJ/mol)

O=C1C(Cl)=NC1Cl  0
O=C=C(Cl)/N=C/Cl  14
O=C1C=NC1(Cl)Cl  20

COC(C)(C)C(=N)CN(C)N  0
COC(C)(C)/C(N)=C\N(C)N  17
COC(C)(C)/C([NH3+])=[C-]\N(C)N  276

CC(=O)[C@@H](O)[C@@H](C)Br  0
C[C@@H](Br)[C@H](O)CC=O  24
CC(Br)/C(O)=C/CO  60
C[C@@H](Br)[C@H](O)[C@H]1CO1  123

C=C(C=O)NC(C)=N  0
C=C1CON=C(C)N1  146
C=C1CONC(C)=N1  176
C=C1N=C(C)CON1  193
C=C1CONC(=C)N1  218
C#CCONC(C)=N  316
C=C1[N-]OCC(C)=[NH+]1  353
C1C[C@@]23NOC[C@@]12N3  370
C=C1CO[N-]C(=C)[NH2+]1  423